Isomers, calculated energies in kcal/mol (electronic energies, gas phase; best shapes found; machine-learned potential, ±0.7 kcal/mol)

| isomer | energy |
|---|---|
| C/C=C1/NOCC1(C)Cl | 0.0 |
| C=C(Cl)/C(CC)=N\OC | 7.1 |
| C=C/C(NOC)=C(\C)Cl | 17.4 |
| C=C(Cl)/C(=C\C)NOC | 19.1 |
| CONC1=C(Cl)CC1C | 22.7 |

| isomer | energy |
|---|---|
| CNC1BC=N1 | 0.0 |
| B=C/C=N/NC | 19.8 |
| CNN1[C@@H]2B[C@@H]21 | 32.4 |

| isomer | energy |
|---|---|
| COC(=O)C1CCC(=N)S1 | 0.0 |
| COC(=O)C(S)CCC#N | 5.0 |
| COC(=O)C1CC=C(N)S1 | 9.0 |
| CCC(SC#N)C(=O)OC | 10.4 |
| CO/C(O)=C1/CCC(=N)S1 | 27.2 |
| COC(=O)C(=S)CCC=N | 27.3 |
| COC(=O)C(S)CC=C=N | 32.0 |
| C=CC(=N)S/C=C(\O)OC | 41.4 |
| COC1=CCCC(=S)NO1 | 65.9 |

| isomer | energy |
|---|---|
| C=N[C@@]1(C)C[C@H](C)SC1=O | 0.0 |
| C=CCC(C)(N=C)C(O)=S | 26.6 |
| C=NC(C)(C=O)CC(C)=S | 30.9 |